Isomers by computed energy, kcal/mol (electronic energies, gas phase; best shapes found; machine-learned potential, ±0.6 kcal/mol)

N=[S+][C-](O)C(=N)Cl < N=[NH+]/C(Cl)=C(/O)[S-] < OC1=C(Cl)NNS1 < O=C=C(Cl)NNS
0.0, 1.0, 12.3, 28.4

CC[C@]1(C)C[C@H](C)N=N1 < CCC1(C)CCC=NN1 < CC[C@]1(C)C[C@@H]2CN2N1 < C=C(CC)CC1CN1N < CC[C@]1(C)C[C@@H]2[CH-]N2[NH2+]1
0.0, 0.5, 25.8, 40.5, 84.5

C[C@H]1CBC(C)(C)[C@H]1C < C=C(C)[C@H](C)[C@@H](C)BC < C=C(C)[C@H](C)[C@H](C)BC < CC1C(C)(C)BC1(C)C < BC(C)(C)C(C)C(=C)C
0.0, 12.1, 12.6, 23.0, 24.9

C=CCC(O)(OC)C(=O)C=O < CO[C@]1(O)C[C@@H](C)OC1=C=O < COC(=O)CC(C)OC#CO
0.0, 5.4, 26.4